CC(=O)CCC=N with 6 partners: lowest calculated barriers found (gas phase, electronic energies; relative to separate molecules; machine-learned potential, ±2 kJ/mol)

| partner | products | barrier (kJ/mol) | reaction energy (kJ/mol) |
|---|---|---|---|
| hydrogen chloride | CC(O)(Cl)CCC=N | 100 | -31 |
| hydrogen fluoride | CC(=O)CCC(N)F | 123 | -66 |
| dimethylamine | CN(C)C(C)(O)CCC=N | 125 | -30 |
| ammonia | CC(N)(O)CCC=N | 147 | -19 |
| silane | CC(CCC=N)O[SiH3] | 158 | -147 |
| hydrogen cyanide | C/C(=C/CC=N)OC=N | 176 | +19 |